Hydrogen shift, calculated barrier and reaction energy (gas phase, electronic energies; closed-shell steps only)

(barrier, reaction energy; kcal/mol)
CC1C=C(F)NC1>>CC1[CH-][NH+]=C(F)C1  65.2 ± 0.5  +35.0 ± 0.5
CC1CC(O)=CNN1C>>CC1C=C(O)[CH-][NH2+]N1C  55.1 ± 0.7  +45.6 ± 0.6
O=NC1=C(Cl)CCN1>>[O-]/N=C1\[NH+]=CCC1Cl  57.3 ± 2.1  +7.8 ± 2.1
COC1NCCOC1(C)C>>COC1[NH2+]C[CH-]OC1(C)C  88.8 ± 0.7  +74.6 ± 0.7
CC1OC(N)=NNC1=O>>CC1=C([O-])[NH+]=NC(N)O1  73.4 ± 0.6  +47.0 ± 2.1
C[C@H]1C[C@H](N=O)CN1>>CC1C/C(=N\[O-])C[NH2+]1  56.9 ± 0.6  +31.5 ± 0.6
C1=C2CCCCN2C1>>[CH-]1CCCC2=[N+]1CC2  68.2 ± 0.6  +23.7 ± 0.6
C1=C2CCCCN2C1>>C1=C2[CH-]CCC[NH+]2C1  79.2 ± 0.6  +48.9 ± 0.6
CC1CC2=N[SiH2]CC2=CN1>>C[C@H]1C=C2[N-][SiH2]C[C@@H]2C=[NH+]1  85.3 ± 0.7  +50.3 ± 0.7
O=CC1=C=NCC1(Cl)CCl>>O=C[C@H]1C#[N+][CH-][C@]1(Cl)CCl  63.1 ± 2.1  +9.9 ± 2.1
Nc1ccc(/C=C/C=C=O)cc1>>N=C1C=CC(/C=C/C=C=O)=CC1  82.5 ± 0.8  +26.6 ± 0.8